Calculated relative energies of isomers, kcal/mol (electronic energies, gas phase; best shapes found)

isomer,energy
N=CBCCN,0.0
N=C[BH2-]CC=[NH2+],8.7 ± 0.4
N=C/[BH-]=C\C[NH3+],26.8 ± 0.4

isomer,energy
CON(C(=O)O)c1ccncc1,0.0
CO[C@@]1(O)N=C2C=CN=C[C@@H]2O1,4.5 ± 0.8
CON1C(=O)O[C@@H]2C=NC=C[C@H]21,35.9 ± 0.8

isomer,energy
C=CC(=C=O)OC(C)=O,0.0
C=C1OCCC(=C=O)O1,26.5 ± 0.4
C=CC(=C=O)OC(=C)O,28.7 ± 0.4
O=C1C[C@@]23OCC[C@@]12O3,34.4 ± 0.4

isomer,energy
O=C(O)/N=C/CCCl,0.0
O=C(O)N1CC1CCl,13.7 ± 0.6
O=C(O)N(Cl)C1CC1,34.8 ± 0.6
C=CCO/C(O)=N/Cl,43.7 ± 0.6
O/C(=N\Cl)OC1CC1,50.5 ± 0.6

isomer,energy
CC1=C[C@@H](N)O[C@@H](CO)C1,0.0
CC1=CCNOC(CO)C1,43.3 ± 0.7
C/C(=C/CNO)C/C=C\O,53.5 ± 0.7
CC(=C/C[NH2+][O-])/C=C/CO,73.1 ± 0.7

isomer,energy
CCC(CC(=O)S)C(=O)F,0.0
CC[C@@H]1CC(=O)S[C@@]1(O)F,0.7 ± 0.7
CCC(CC(O)=S)C(=O)F,2.6 ± 0.7
CCCCC(=O)SC(=O)F,9.6 ± 0.7
CC[C@H](C=C=O)[C@](O)(F)S,30.0 ± 0.7

isomer,energy
CC(O)(CO)N=O,0.0
OCC1(O)CN1O,13.8 ± 0.5
CC1(O)CON1O,29.0 ± 0.5

isomer,energy
O=C(O)C1=NC1Cl,0.0
O=C=C/C(Cl)=N/O,18.1 ± 0.5
O=C=CC(Cl)N=O,38.2 ± 0.5
O=C=C1C(Cl)N1O,61.6 ± 0.5
O=CC1=[N+]([O-])C1Cl,65.0 ± 0.5
O=C(Cl)C1=CN1O,65.2 ± 0.6
O=NC(Cl)C#CO,71.2 ± 0.5

isomer,energy
CCC1=CNCC1,0.0
CCC1[C]NCC1,27.6 ± 0.5
C=[NH+][CH-]C(=C)CC,39.8 ± 0.5

isomer,energy
C[C@@H]1[C@@H](N)NC[C@]1(C)O,0.0
C[C@@H]1[C@@H](N)NC[C@@]1(C)O,2.7 ± 0.6
C/C(=C\N)C(C)(O)CN,10.9 ± 0.6